Computed reactions, easiest found (electronic energies, gas phase)

Reactions of CN[C@@]12CC[C@]1(Cl)CC=N2

| product | barrier (kJ/mol) | reaction energy (kJ/mol) |
|---|---|---|
| CCC1(Cl)C=CN=C1NC | 202 ± 9 | -53 ± 3 |
| CNC1=NCC=C(Cl)CC1 | 239 ± 3 | -34 ± 3 |